Loss of carbon dioxide, calculated (electronic energies, gas phase; products apart; closed-shell steps only; from a machine-learned potential)

(reaction energy, barrier; kJ/mol)
- COCCOCOCCC(=O)O → CCOCOCCOC.O=C=O: -18 ± 2, 313 ± 2
- O=CC/C=C/CC(=O)O → C=CCCC=O.O=C=O: -18 ± 2, 189 ± 2
- O=C(O)CCOCOCCl → CCOCOCCl.O=C=O: -23 ± 3, 318 ± 3
- C=CC(C=O)C(=O)O → C/C=C/C=O.O=C=O: -57 ± 1, 170 ± 1
- COCOCCC(=O)O → CCOCOC.O=C=O: -32 ± 2, 316 ± 2
- N/C=C/C(C=O)C(=O)O → N/C=C/C=C/O.O=C=O: -10 ± 3, 112 ± 3
- O=CC(/C=C/C1CC1)CC(=O)O → CC(C=O)/C=C/C1CC1.O=C=O: -14 ± 2, 330 ± 2
- COCOCOCC(=O)O → COCOCOC.O=C=O: -23 ± 2, 346 ± 2
- C=C(C)/C=C/C(C=O)CC(=O)O → C=C(C)/C=C/C(C)C=O.O=C=O: -16 ± 2, 322 ± 2
- C=C(C)C(Br)CC(=O)O → C=C(C)C(C)Br.O=C=O: -26 ± 3, 318 ± 3
- O=CC(Br)/C=C\CC(=O)O → C=CCC(Br)C=O.O=C=O: -21 ± 3, 201 ± 3
- COCC(C=O)/C=C/C(=O)O → C=CC(C=O)COC.O=C=O: -12 ± 2, 302 ± 2